Calculated relative energies of isomers, kJ/mol (electronic energies, gas phase; best shapes found; machine-learned potential, ±2 kJ/mol)

CCCC(=O)Cl  0
O=CCCCCl  47
CC/C=C(\O)Cl  82
CC/C=C(/O)Cl  83

N=C(F)C[SiH2]C#CCl  0
N/C(F)=C/[SiH2]C#CCl  28
N=C(F)C1[SiH2]/C1=C\Cl  48
N/C(F)=C/[SiH]=C\[C]Cl  210